Addition: 21 computed examples (gas phase, electronic energies; relative to separate molecules; closed-shell steps only)

(barrier, reaction energy; kJ/mol)
N=C1C=NCO1.S/N=N/C1CC1 | N=C1OC=NC1N(NS)C1CC1 | 174 ± 4 | -44 ± 4
C/C(=C/N)CP.N#CSCCF | CC(C=N)(CP)C(=N)SCCF | 89 ± 4 | -55 ± 4
C=C1C(=C)C1N.O=C(Br)SNO | C=C1[C@H](N)[C@@]1(C)ONSC(=O)Br | 159 ± 4 | -118 ± 4
C=CC(Br)CO.CC(O)OCBr | C[C@H](OCBr)O[C@H](C)[C@H](Br)CO | 222 ± 4 | -65 ± 4
C#CC=S.CSNN(C)C | CS[NH+](C=C=C[S-])N(C)C | 75 ± 3 | 51 ± 3
CN1CC1S.O=C(Cl)/N=N\Br | CN1CC1S[NH+](Br)/N=C(\[O-])Cl | 140 ± 9 | 7 ± 4
CC#CN(O)S.SC1OCO1 | CC([C]N(O)S)SC1OCO1 | 100 ± 3 | -41 ± 3
C#CCC(=C)Cl.C=CCC(=N)N | C=CCC(=N)NC(=C)CC(=C)Cl | 116 ± 4 | -149 ± 4
C=CC(Br)CO.CC(O)OCBr | OC[C@H](Br)CCC[C@@H](O)OCBr | 402 ± 4 | -93 ± 4
C#CN1CCN1.C=C(CS)NN | C=C(C[SH+]/C=[C-]/N1CCN1)NN | 140 ± 4 | 73 ± 4
C1NOC12NS2.C=C(Br)N(C)C | CN(C)[C@](C)(Br)N1S[C@@]12CNO2 | 122 ± 4 | -101 ± 4
C#CC1=CC1O.CC(Cl)=C(O)O | C[C@](Cl)(/C=C/C1=C[C@@H]1O)C(=O)O | 99 ± 4 | -248 ± 4
C=C(N)PF.CSC(C)[SiH3] | CS[C@H](C)[SiH2]C[C@H](N)PF | 192 ± 3 | -108 ± 3
B/C(N)=N/O.C=CO/C=C/C | B/C(=N/O)NC(CC)OC=C | 256 ± 3 | -75 ± 3
N=C1C=NCO1.S/N=N/C1CC1 | N=C1OCNC1N(N=S)C1CC1 | 91 ± 4 | -31 ± 4
CC1(F)N=C1F.CC1=CC12CN2 | C=C1[C@H](N2[C@@H](F)[C@@]2(C)F)[C@]12CN2 | 147 ± 4 | -134 ± 4
C/C(=C/N)CP.N#CSCCF | C/C(=C/N)CP/N=C/SCCF | 288 ± 4 | -78 ± 4
C=CCNCl.CC(O)=C=NN | CC(=C=NN)OCCCNCl | 224 ± 3 | -75 ± 3
FC1CC(Cl)=N1.O=C=C1N2CN12 | OC(=C1N2CN12)N1C(Cl)=CC1F | 114 ± 4 | -71 ± 4
N=C(O)CCS.O=CNC(=S)S | O=CNC(S)(S)NC(=O)CCS | 82 ± 4 | -55 ± 4
NOC(=O)Cl.S=c1cnoo1 | O=C(Cl)ONC1(S)C=NOO1 | 129 ± 3 | -13 ± 3